Computed reactions, easiest found (gas phase, electronic energies; reactants and products apart; closed-shell steps only; ±2 kJ/mol)

reactant: CC1=NC1(C)O.NN1C=CCC1
product: CC1=N[C@@]1(C)O[C@H]1CCN(N)C1
barrier: 234 kJ/mol
reaction energy: -51 kJ/mol

reactant: C=C([SiH3])C(=O)CCO
product: C=C(O)C(=C)[SiH3].C=O
barrier: 171 kJ/mol
reaction energy: 138 kJ/mol

reactant: C=C([SiH3])C(=O)CCO
product: O=C1CCOCC1[SiH3]
barrier: 224 kJ/mol
reaction energy: -30 kJ/mol

reactant: C=C([SiH3])C(=O)CCO
product: C=C([SiH3])C1(O)CCO1
barrier: 232 kJ/mol
reaction energy: 71 kJ/mol

reactant: C=C([SiH3])C(=O)CCO
product: CC([SiH3])C(=O)CC=O
barrier: 234 kJ/mol
reaction energy: -29 kJ/mol

reactant: C=C([SiH3])C(=O)CCO
product: CC1([SiH3])OCCC1=O
barrier: 257 kJ/mol
reaction energy: -21 kJ/mol